Loss of formaldehyde: 4 computed examples (gas phase, no zero-point energy; products apart; closed-shell steps only; from a machine-learned potential, ±0.5 kcal/mol)

reaction energy in kcal/mol
OCC1C=C1S → C=O.SC1=CC1: 20.8
C=C(Cl)C(O)OC → C/C(Cl)=C\O.C=O: 14.0
O=CCSCCCO → C=O.CCSCC=O: 18.3
OCCSCc1ccco1 → C=O.CSCc1ccco1: 20.3